Computed reactions, easiest found (electronic energies, gas phase; reactants and products apart; closed-shell steps only)

reaction, barrier, reaction energy (kcal/mol)
CC(=O)c1nccc(-c2cccs2)n1>>C=C=O.c1csc(-c2ccncn2)c1  88.3 ± 1.0  +27.8 ± 1.0
N[C@]1(F)O[C@H]1Cl.O=NC#CCF>>N[C@]1(F)O[C@]1(Cl)[C@H](C#[N+][O-])CF  32.1 ± 0.8  -56.6 ± 0.8
N[C@]1(F)O[C@H]1Cl.O=NC#CCF>>N[C@]1(F)O[C@](C#[N+][O-])(CF)[C@H]1Cl  40.0 ± 2.2  -65.2 ± 0.8
CC1[SH+][B-]1(C)C(=N)CO>>C/C=[S+]/[BH-](C)C(=N)CO  37.3 ± 0.7  +18.2 ± 0.7
CC1[SH+][B-]1(C)C(=N)CO>>C=C=N.CB(O)C(C)S  42.0 ± 0.6  -9.1 ± 0.7
CC1[SH+][B-]1(C)C(=N)CO>>CC1[SH+][B-]1(C)C1(N)CO1  42.7 ± 0.7  +13.1 ± 0.6
CC1[SH+][B-]1(C)C(=N)CO>>CB(S)C(C)C(=N)CO  43.4 ± 0.6  -19.5 ± 0.6
CC1[SH+][B-]1(C)C(=N)CO>>CBC(=N)CO.CC=S  43.7 ± 0.7  +41.0 ± 0.7
CC1[SH+][B-]1(C)C(=N)CO>>CB1SC1C.N=CCO  44.0 ± 0.6  +11.0 ± 0.6
CC1[SH+][B-]1(C)C(=N)CO>>C=CB(C)C(=N)CO.S  52.4 ± 0.6  +24.1 ± 0.7
CC1[SH+][B-]1(C)C(=N)CO>>CC1[SH+][B-]1(C)/C(N)=C\O  65.6 ± 0.6  +4.7 ± 0.6
CC1[SH+][B-]1(C)C(=N)CO>>CB(OCC=N)C(C)S  68.1 ± 0.6  -24.2 ± 0.6
CC1[SH+][B-]1(C)C(=N)CO>>C.CC1SB1C(=N)CO  81.7 ± 0.6  +14.3 ± 0.6
C[C@H]1OC2=CCC[C@@H]1[C@@H](O)C2>>C[C@@H]1[C@@H]2CC[C@H]1C(=O)C[C@@H]2O  42.1 ± 2.1  -51.5 ± 0.5